Addition, calculated reaction energy (gas phase, electronic energies; relative to separate molecules; machine-learned potential, ±0.8 kcal/mol)

(reaction energy; kcal/mol)
C=C(N)SCF.O=C1CNSN1>>CC(N)(OC1=NSNC1)SCF  -13.6
S=CCC(S)Cl.[SiH3]C1CC1>>SC(Cl)CCS[SiH2]C1CC1  -47.1
C=NC/C=C/N.NCC1CC1=O>>C=NCCC(N)OC1=C(CN)C1  3.0
C=C([SiH3])SN.OC1C=CC1>>C[C@]([SiH3])(SN)[C@H]1C=C[C@@H]1O  -22.7
CCC#CCN.OC1=C2CON2N1>>CCC(=C=CN)[C@]1(O)NN2OC[C@H]21  -54.2
N[C@]1(F)O[C@H]1Cl.S=C1ONS1>>F[C@@]1(N[C@]2(S)ONS2)O[C@H]1Cl  1.9
CC(=S)NO.N#CC1CP1>>C/C(=N/O)SC(=N)C1CP1  -4.8
C=NC/C=C/N.NCC1CC1=O>>C=NC[C@H](C=N)[C@@]1(O)C[C@@H]1CN  -32.5
C=C1C=CC=N1.Cc1c(F)soc1=O>>C=C1C(=O)OS[C@]1(F)[C@@]1(C)C=CC=N1  -13.5
CO/N=C(\S)Br.N#CC1N=C1F>>CON(C(=S)Br)N1[C@H](F)[C@H]1C#N  -3.9